Loss of ammonia: 12 computed examples (electronic energies, gas phase; products apart; closed-shell steps only; ±0.6 kcal/mol)

barrier, reaction energy in kcal/mol
CCN(C)C(C)(N)S | CCN(C)C(C)=S.N | 35 | -3
CC(C)(CS)C(N)O | CC(C)(C=O)CS.N | 38 | 11
BCC(N)(NO)[SiH2]C | B/C=C(\NO)[SiH2]C.N | 44 | 5
C=C(C)C1=CC(N)(O)C1 | C=C(C)C1=CC(=O)C1.N | 44 | 3
CC(C)(Br)C(N)N | CC(C)(Br)C=N.N | 54 | 14
C=C(C(C)O)C(N)(N)O | C=C(C(=N)O)C(C)O.N | 57 | 8
C[C@@]12C[C@@H]1CN[C@H]2N | C[C@]12C=NC[C@H]1C2.N | 58 | 10
C=C=N[C@@]1(N)NCC[C@H]1C | C=C=NC1=NCCC1C.N | 59 | 10
NCC(N)[SiH2]C=O | C=C(N)[SiH2]C=O.N | 60 | 8
C[C@@H](N)C(=O)[C@@H](C)S | C=CC(=O)C(C)S.N | 68 | 16
CCN(C)C(C)(N)S | C=C(S)N(C)CC.N | 74 | 16
C=C[C@@](N)(CC)[C@H]([SiH3])CC | C=C/C(=C\C)C([SiH3])CC.N | 76 | 11